Isomers, calculated energies in kcal/mol (gas phase, no zero-point energy; best shapes found; machine-learned potential, ±0.6 kcal/mol)

| isomer | energy |
|---|---|
| C=C=C1N[C@@H]2CS[C@@H]2N1 | 0 |
| C=C=C/N=C/SCC=N | 7 |
| C=C=C/N=C\S/C=C/N | 9 |
| C=C=C=N[C@H]1SC[C@H]1N | 18 |

| isomer | energy |
|---|---|
| N#CCc1ccc(Cl)cc1 | 0 |
| N=C=Cc1ccc(Cl)cc1 | 22 |
| N#C/C=C1/C=CC(Cl)=CC1 | 26 |
| Clc1ccc(C2C=N2)cc1 | 41 |
| ClC1=CC/C(=C2C=N\2)C=C1 | 81 |
| ClC12C=CC(=CN=C1)C=C2 | 95 |
| ClC12C=CC(=CC=N1)C=C2 | 96 |

| isomer | energy |
|---|---|
| CC/C(C=C=O)=N\C=O | 0 |
| CCC(=C=C=O)NC=O | 5 |
| CCC(=C=C=O)/N=C/O | 18 |
| C/C=C(C#C[O-])\[NH+]=C/O | 49 |

| isomer | energy |
|---|---|
| C=C/C(=N\C(C)=O)ON | 0 |
| C=C1C(ON)=NC1(C)O | 22 |
| C=C=C(/N=C(/C)O)ON | 32 |

| isomer | energy |
|---|---|
| CCC(=N)C(=O)NC | 0 |
| C/C=C(/N)C(=O)NC | 5 |
| C/C=C(N)\C(O)=N/C | 21 |
| CCC(=[NH2+])/C([O-])=N/C | 26 |
| CN[C@]1(O)C(=N)[C@@H]1C | 55 |

| isomer | energy |
|---|---|
| N#CC(=S)C#CBr | 0 |
| [C-]#[N+]C(=S)C#CBr | 20 |
| BrC#CC12[C-]3N1[S+]32 | 89 |